Calculated relative energies of isomers, kJ/mol (gas phase, electronic energies; best shapes found; from a machine-learned potential, ±2 kJ/mol)

isomer,energy
C=CC(CN)=C1CC1,0
C/C=C(/CN)C1=CC1,51
C/C=C1/C(N)C12CC2,60